Computed barriers and reaction energies (electronic energies, gas phase; products apart; closed-shell steps only; from a machine-learned potential)

Cl/C=C(\Br)[C:3]#[C:2]N[BH2:1] → Cl/C=C(\Br)[CH:3]1[BH-:1]2[NH+]=[C:2]21 (rearrangement): broken B1–H4; formed B1–C2, B1–C3, C3–H4; reaction energy 22.9 ± 0.6 kcal/mol, barrier 52.0 ± 0.6 kcal/mol

B[NH:1]C#C/[C:2](=C/Cl)[Br:3] → B[N:1]=C=C=[C:2]=CCl.[BrH:3] (loss of hydrogen bromide): broken N1–H4, C2–Br3; formed Br3–H4; reaction energy 30.5 ± 0.6 kcal/mol, barrier 66.9 ± 0.6 kcal/mol

B[NH:1][C:2]#[C:3]/C(Br)=[CH:4]/Cl → B/[N:1]=[CH:2]\[C:3]1=C(Br)[CH:4]1Cl (rearrangement): broken N1–H5; formed C2–H5, C3–C4; reaction energy 16.1 ± 0.6 kcal/mol, barrier 83.4 ± 0.6 kcal/mol


CC/C(=[CH:1]/C=O)[O:2][NH:3][CH3:4] → CCC([CH2:1]C=O)=[O:2].[NH:3]=[CH2:4] (fragmentation): broken O2–N3, C4–H5; formed C1–H5; reaction energy -25.3 ± 0.6 kcal/mol, barrier 28.3 ± 0.7 kcal/mol

CC/C(=[CH:1]/C=O)[O:2][NH:3]C → CCC([CH:1](C=O)[NH:3]C)=[O:2] ([1,3] shift of a group): broken O2–N3; formed C1–N3; reaction energy -40.7 ± 0.6 kcal/mol, barrier 37.1 ± 2.1 kcal/mol

CC/C(=C/C=O)[O:1][NH:2][CH3:3] → CC/C(=C/C=O)[OH:1].[NH:2]=[CH2:3] (fragmentation): broken O1–N2, C3–H4; formed O1–H4; reaction energy -30.1 ± 0.6 kcal/mol, barrier 49.4 ± 0.6 kcal/mol

CNO/C(=C\C=[O:2])[CH2:1]C → CNOC(/C=C/[OH:2])=[CH:1]/C ([1,5] hydrogen shift): broken C1–H3; formed O2–H3; reaction energy 9.6 ± 0.6 kcal/mol, barrier 89.0 ± 0.6 kcal/mol


O=CC(=[O:1])[CH:2]1C[CH2:4][CH2:3]1 → O=C/C([OH:1])=[CH:2]/C[CH:4]=[CH2:3] (rearrangement): broken C2–C3, C4–H5; formed O1–H5; reaction energy -3.9 ± 0.3 kcal/mol, barrier 57.6 ± 2.0 kcal/mol

O=CC(=O)[CH:1]1[CH2:2][CH2:3][CH2:4]1 → O=CC(=O)[CH:1]=[CH2:4].[CH2:2]=[CH2:3] (retro-[2+2] cycloaddition): broken C1–C2, C3–C4; reaction energy 22.5 ± 0.3 kcal/mol, barrier 69.8 ± 2.0 kcal/mol

O=CC(=[O:1])[CH:2]1CCC1 → O=CC([OH:1])=[C:2]1CCC1 ([1,3] hydrogen shift): broken C2–H3; formed O1–H3; reaction energy 1.0 ± 0.3 kcal/mol, barrier 74.2 ± 0.3 kcal/mol

O=C[C:1](=O)[CH:2]1CC[CH2:3]1 → C1C[CH:3]=[CH:2]1.O=C[CH:1]=O (fragmentation): broken C1–C2, C3–H4; formed C1–H4; reaction energy 36.4 ± 0.3 kcal/mol, barrier 74.8 ± 0.3 kcal/mol

O=C(C1C[CH2:3]C1)[CH:2]=[O:1] → O=C1[C@@H]2C[C@@H:3](C2)[C@H:2]1[OH:1] (rearrangement): broken C3–H4; formed O1–H4, C2–C3; reaction energy -4.6 ± 0.3 kcal/mol, barrier 85.8 ± 0.3 kcal/mol


NCOC[C:4]#C[O:3][CH2:2][CH3:1] → NCOC[CH:4]=C=[O:3].[CH2:1]=[CH2:2] (loss of ethylene): broken C1–H5, C2–O3; formed C4–H5; reaction energy -12.8 ± 0.7 kcal/mol, barrier 34.6 ± 0.6 kcal/mol

CCO[C:1]#C[CH2:2][O:3][CH2:4]N → CCO[CH:1]=C=[CH2:2].N[CH:4]=[O:3] (fragmentation): broken C2–O3, C4–H5; formed C1–H5; reaction energy -19.7 ± 0.7 kcal/mol, barrier 41.2 ± 0.7 kcal/mol

CCOC#CC[O:1][CH2:2][NH2:3] → CCOC#CC[OH:1].[CH2:2]=[NH:3] (fragmentation): broken O1–C2, N3–H4; formed O1–H4; reaction energy 17.9 ± 0.6 kcal/mol, barrier 56.8 ± 0.6 kcal/mol

CCOC#[C:1]COC[NH2:2] → CCO[C][CH:1]1COC[NH:2]1 (rearrangement): broken N2–H3; formed C1–N2, C1–H3; reaction energy 16.2 ± 0.6 kcal/mol, barrier 61.2 ± 2.1 kcal/mol

NCOCC#C[O:3][CH2:2][CH3:1] → NCOCC#C[OH:3].[CH2:1]=[CH2:2] (loss of ethylene): broken C1–H4, C2–O3; formed O3–H4; reaction energy 19.9 ± 0.6 kcal/mol, barrier 67.5 ± 0.6 kcal/mol